Substituent effects on [R]CSSCN(C)C, calculated (gas phase, no zero-point energy; closed-shell steps only; lowest routes found; machine-learned potential, ±3 kJ/mol)

R = chloro: CN(C)CSSCCl → CN(C)CS.S=CCl

barrier, kJ/mol
CN(C)CSSCC(=O)O → CN(C)CS.O=C(O)C=S: 247
CN(C)CSSCc1ccccc1 → CN(C)CS.S=Cc1ccccc1: 282
CSSCN(C)C → C=S.CN(C)CS: 299
CN(C)CSSCS → CN(C)CS.S=CS: 301
CN(C)CSSCCl → CN(C)CS.S=CCl: 312
CN(C)CSSCCN → CN(C)CS.NCC=S: 316